Computed reactions, easiest found (gas phase, electronic energies; reactants and products apart; closed-shell steps only; machine-learned potential)

Reactant: C[C@H]1C[C@H]2C[C@@H]1[C@@]2(C)S
Product: CC(=S)[C@@H]1CC[C@@H](C)C1
Barrier: 60.9 ± 0.6 kcal/mol
Reaction energy: -15.3 ± 0.6 kcal/mol

Reactant: C[C@H]1C[C@H]2C[C@@H]1[C@@]2(C)S
Product: CC(=S)[C@H]1CCC[C@@H]1C
Barrier: 61.0 ± 0.6 kcal/mol
Reaction energy: -15.2 ± 0.6 kcal/mol

Reactant: C[C@H]1C[C@H]2C[C@@H]1[C@@]2(C)S
Product: C=C1[C@H]2C[C@H](C)[C@@H]1C2.S
Barrier: 64.7 ± 0.7 kcal/mol
Reaction energy: 24.1 ± 0.6 kcal/mol

Reactant: C[C@H]1C[C@H]2C[C@@H]1[C@@]2(C)S
Product: C.C[C@H]1C[C@H]2C[C@@H]1C2=S
Barrier: 91.5 ± 0.6 kcal/mol
Reaction energy: 16.2 ± 0.6 kcal/mol

* * *

Reactant: C=CC(=O)C1(C)CO1
Product: CC1(C2=CCO2)CO1
Barrier: 54.9 ± 0.3 kcal/mol
Reaction energy: 28.1 ± 0.3 kcal/mol

Reactant: C=CC(=O)C1(C)CO1
Product: C=CC(=O)C(C)C=O
Barrier: 56.5 ± 2.0 kcal/mol
Reaction energy: -18.1 ± 0.3 kcal/mol

Reactant: C=CC(=O)C1(C)CO1
Product: C=CC(=O)C(=C)CO
Barrier: 63.6 ± 0.4 kcal/mol
Reaction energy: -9.3 ± 0.3 kcal/mol

Reactant: C=CC(=O)C1(C)CO1
Product: C=C=C(O)C1(C)CO1
Barrier: 75.5 ± 0.3 kcal/mol
Reaction energy: 24.0 ± 0.3 kcal/mol

* * *

Reactant: CC(CN)N=O.Nc1nnc(N)[nH]1
Product: CC(CNc1nnc(N)[nH]1)N=O.N
Barrier: 67.1 ± 0.9 kcal/mol
Reaction energy: -3.5 ± 0.9 kcal/mol

* * *

Reactant: C=C(N)C(=N)C#CC
Product: C=C=C=C([NH-])C(C)=[NH2+]
Barrier: 56.4 ± 0.6 kcal/mol
Reaction energy: 32.3 ± 2.1 kcal/mol

Reactant: C=C(N)C(=N)C#CC
Product: C=C1N/C(=C/C)C1=N
Barrier: 87.7 ± 0.6 kcal/mol
Reaction energy: 2.7 ± 0.6 kcal/mol

* * *

Reactant: C[C@H]1[BH2-][C@@H]1C=[NH2+].NC1N=CN1S
Product: B/C(C)=C\[C@@H](N)N1CN(S)[C@H]1N
Barrier: 33.6 ± 0.9 kcal/mol
Reaction energy: -7.5 ± 0.9 kcal/mol

Reactant: C[C@H]1[BH2-][C@@H]1C=[NH2+].NC1N=CN1S
Product: C[C@H]1[BH2-][NH2+]C[C@@H]1[C@H]1N=C(N)N1S
Barrier: 41.7 ± 0.9 kcal/mol
Reaction energy: -51.3 ± 0.8 kcal/mol

* * *

Reactant: NC1CC(O)=C1F
Product: C=C(O)/C(F)=C/N
Barrier: 25.2 ± 0.5 kcal/mol
Reaction energy: -14.0 ± 0.5 kcal/mol

Reactant: NC1CC(O)=C1F
Product: C=C(O)/C(F)=C\N
Barrier: 41.2 ± 0.5 kcal/mol
Reaction energy: -11.6 ± 0.5 kcal/mol

Reactant: NC1CC(O)=C1F
Product: N.O=C1CC=C1F
Barrier: 58.6 ± 0.5 kcal/mol
Reaction energy: 4.1 ± 0.5 kcal/mol

Reactant: NC1CC(O)=C1F
Product: CC(N)C(F)=C=O
Barrier: 78.7 ± 0.6 kcal/mol
Reaction energy: -0.1 ± 0.5 kcal/mol

* * *

Reactant: O=C1S[C@H]2OC[C@@H]12
Product: O=C=CCOC=S
Barrier: 38.2 ± 0.5 kcal/mol
Reaction energy: 0.6 ± 0.5 kcal/mol

Reactant: O=C1S[C@H]2OC[C@@H]12
Product: C1=COC1.O=C=S
Barrier: 40.2 ± 0.5 kcal/mol
Reaction energy: 6.5 ± 0.5 kcal/mol

Reactant: O=C1S[C@H]2OC[C@@H]12
Product: O=C1OCC1C=S
Barrier: 54.7 ± 0.5 kcal/mol
Reaction energy: -8.2 ± 0.5 kcal/mol

Reactant: O=C1S[C@H]2OC[C@@H]12
Product: C=O.O=C1C=CS1
Barrier: 56.8 ± 0.5 kcal/mol
Reaction energy: 19.5 ± 0.5 kcal/mol

* * *

Reactant: CCC[BH2-][O+]1CCCP1C
Product: CCCBOP(C)CCC
Barrier: 53.8 ± 0.8 kcal/mol
Reaction energy: -42.5 ± 0.7 kcal/mol

Reactant: CCC[BH2-][O+]1CCCP1C
Product: BOCCCP(C)CCC
Barrier: 58.3 ± 0.7 kcal/mol
Reaction energy: -16.4 ± 0.7 kcal/mol

* * *

Reactant: N#CN1C=CO1.OC1=NCSC1
Product: N=C(N1C=CO1)N1CSC=C1O
Barrier: 39.3 ± 0.8 kcal/mol
Reaction energy: -6.6 ± 0.9 kcal/mol

* * *

Reactant: CC[C@H]1N=CCC[C@@H]1S
Product: C=C.SC1C=NCCC1
Barrier: 61.4 ± 0.6 kcal/mol
Reaction energy: 28.7 ± 0.6 kcal/mol

Reactant: CC[C@H]1N=CCC[C@@H]1S
Product: C=C/N=C/CC.C=CS
Barrier: 64.8 ± 0.7 kcal/mol
Reaction energy: 42.6 ± 0.6 kcal/mol

Reactant: CC[C@H]1N=CCC[C@@H]1S
Product: CCC1=CCCC=N1.S
Barrier: 69.7 ± 0.6 kcal/mol
Reaction energy: 17.1 ± 0.6 kcal/mol

Reactant: CC[C@H]1N=CCC[C@@H]1S
Product: CC/C=N\CCCC=S
Barrier: 72.2 ± 0.7 kcal/mol
Reaction energy: 23.8 ± 0.6 kcal/mol

Reactant: CC[C@H]1N=CCC[C@@H]1S
Product: CC/C=N/CC/C=C\S
Barrier: 90.3 ± 0.7 kcal/mol
Reaction energy: 19.7 ± 0.6 kcal/mol

Reactant: CC[C@H]1N=CCC[C@@H]1S
Product: CC/C=N/C=C\CCS
Barrier: 103.3 ± 0.6 kcal/mol
Reaction energy: 17.2 ± 0.6 kcal/mol

* * *

Reactant: C=N[C@H]1OCC[C@H]1[C@H](S)ON
Product: C=N[C@H]1OCC[C@H]1C=S.NO
Barrier: 36.7 ± 0.8 kcal/mol
Reaction energy: 17.3 ± 0.8 kcal/mol

* * *

Reactant: N[C@H]1CC[Si@@]2(C=O)CN12
Product: NC[Si]1(C=O)CCC=N1
Barrier: 48.2 ± 0.7 kcal/mol
Reaction energy: -26.6 ± 0.7 kcal/mol

Reactant: N[C@H]1CC[Si@@]2(C=O)CN12
Product: N.O=C[Si]12CC=CN1C2
Barrier: 71.8 ± 0.6 kcal/mol
Reaction energy: 18.3 ± 0.6 kcal/mol

Reactant: N[C@H]1CC[Si@@]2(C=O)CN12
Product: N=CCC[Si]1(C=O)CN1
Barrier: 85.4 ± 0.6 kcal/mol
Reaction energy: 0.5 ± 0.7 kcal/mol